Calculated reaction path (electronic energies, gas phase; from a machine-learned potential, ±5 kJ/mol)

C[SiH2]C#CCCl → C=C=C(Cl)[SiH2]C ([1,3] shift of a group)

13
reactant, positions in Å
C 0.34 -2.40 0.52
Si 0.11 -1.33 -0.98
C -0.06 0.42 -0.47
C -0.16 1.57 -0.09
C -0.28 2.94 0.35
Cl -0.19 3.08 2.14
H 1.23 -2.11 1.07
H 0.43 -3.45 0.24
H -0.52 -2.30 1.19
H -1.11 -1.71 -1.72
H 1.26 -1.44 -1.89
H 0.51 3.56 -0.05
H -1.24 3.36 0.06

13
transition state, 250 kJ/mol above the reactant
C 0.32 -2.05 0.80
Si 0.11 -1.30 -0.88
C -0.08 0.53 -0.72
C -0.22 1.77 -0.76
C -0.32 2.98 -0.17
Cl -0.00 1.18 1.90
H 1.19 -1.63 1.29
H 0.43 -3.13 0.73
H -0.55 -1.82 1.42
H -1.10 -1.79 -1.57
H 1.28 -1.52 -1.74
H 0.56 3.59 -0.02
H -1.29 3.39 0.09

13
product, 26 kJ/mol relative to the reactant
C 0.35 -2.24 0.94
Si 0.10 -0.95 -0.36
C -0.04 0.75 0.43
C -0.20 1.84 -0.27
C -0.36 2.89 -1.03
Cl 0.05 0.86 2.18
H 1.25 -2.05 1.51
H 0.43 -3.23 0.48
H -0.49 -2.26 1.64
H -1.13 -1.19 -1.13
H 1.23 -0.91 -1.31
H 0.49 3.44 -1.41
H -1.35 3.23 -1.30

Bond lengths, start to saddle to product (Å; atoms in order): C5–Cl6 1.79, 2.76, 3.82; C3–Cl6 3.72, 2.69, 1.76